[R]C1C=CCC1 with hydroxide (hydrogen transfer between molecules): computed barriers against R (gas phase, no zero-point energy; relative to the pair in contact; products in contact; lowest routes found; machine-learned potential)

R = cyclopropyl: C1=CC(C2CC2)CC1.[OH-] → C1=CC(C2CC2)C[CH-]1.O

barrier, reaction energy (kJ/mol)
- H  31 ± 1  11 ± 1
- methylthio  46 ± 3  23 ± 2
- methoxycarbonyl  32 ± 2  8 ± 2
- propynyl  32 ± 2  0 ± 2
- methylsulfinyl  73 ± 3  44 ± 3
- cyclopropyl  53 ± 2  22 ± 2
- isopropyl  40 ± 2  28 ± 2
- oxiranyl  54 ± 2  15 ± 2